Calculated reactions, lowest barriers found (electronic energies, gas phase; products apart; closed-shell steps only)

# CC[C@]1(C)CN=C[C@@H](C)C1
  C=C(C)CC.C=N/C=C/C   energy change 42.5 ± 0.7 kcal/mol   barrier 66.2 ± 0.7 kcal/mol  (retro-[4+2] cycloaddition)
  C=NCC(C)C/C(C)=C/C   energy change 22.1 ± 0.7 kcal/mol   barrier 75.3 ± 0.7 kcal/mol
  C.CCC1(C)C=NC=CC1   energy change 18.9 ± 0.7 kcal/mol   barrier 79.8 ± 0.7 kcal/mol  (loss of methane)
  C=CCC(C)(CC)CN=C   energy change 25.6 ± 0.7 kcal/mol   barrier 86.7 ± 2.1 kcal/mol
  [C-]#[N+]CC(C)(CC)CCC   energy change 17.9 ± 0.7 kcal/mol   barrier 90.0 ± 0.7 kcal/mol
  CC.CC1=CC(C)C=NC1   energy change 19.4 ± 0.7 kcal/mol   barrier 114.6 ± 0.7 kcal/mol  (loss of ethane)


# Cl[C@]12CC[C@H]1OOO2
  O=C(Cl)CC/C=[O+]\[O-]   energy change -38.8 ± 0.6 kcal/mol   barrier 6.9 ± 0.6 kcal/mol
  O=CCC/C(Cl)=[O+]\[O-]   energy change -27.9 ± 0.6 kcal/mol   barrier 10.7 ± 0.6 kcal/mol
  O=CCC/C(Cl)=[O+]/[O-]   energy change -26.9 ± 0.6 kcal/mol   barrier 16.5 ± 0.7 kcal/mol


# C=C1[C@](F)(S)[C@@H](F)[C@@]1(O)CC
  C=C1C(=S)[C@@H](F)[C@@]1(O)CC.F   energy change 6.3 ± 0.8 kcal/mol   barrier 44.8 ± 0.8 kcal/mol  (loss of hydrogen fluoride)
  C=C.CC1=C(O)[C@H](F)[C@@]1(F)S   energy change 20.7 ± 0.8 kcal/mol   barrier 59.9 ± 0.8 kcal/mol  (loss of ethylene)
  C=C[C@](O)(CC)[C@H](F)C(F)=S   energy change -7.7 ± 0.8 kcal/mol   barrier 71.7 ± 0.8 kcal/mol
  C=C1/C(=C/C)[C@H](F)[C@@]1(F)S.O   energy change 13.2 ± 0.8 kcal/mol   barrier 73.8 ± 0.8 kcal/mol  (loss of water)
  C=C1C(CC)=C(F)C1(F)S.O   energy change 12.6 ± 0.8 kcal/mol   barrier 74.2 ± 0.8 kcal/mol  (loss of water)
  C=C(C(=O)CC)C(F)(S)CF   energy change -16.3 ± 0.8 kcal/mol   barrier 79.7 ± 0.8 kcal/mol


# O=C(Cl)C(=C=S)OO
  O=C=C(OO)C(=S)Cl   energy change 2.5 ± 0.6 kcal/mol   barrier 16.2 ± 0.6 kcal/mol  ([1,3] shift of a group)
  OOC1=C(Cl)OC1=S   energy change 28.8 ± 0.6 kcal/mol   barrier 30.9 ± 0.6 kcal/mol  (ring closure (ring of 4))


# COC(C)(COC#N)OC
  CCC(OC)(OC)OC#N   energy change -10.5 ± 0.7 kcal/mol   barrier 60.8 ± 0.7 kcal/mol
  C=C(COC#N)OC.CO   energy change 21.7 ± 0.7 kcal/mol   barrier 72.1 ± 0.7 kcal/mol  (loss of methanol)
  C#N.C=C(OC)OC.C=O   energy change 33.4 ± 0.7 kcal/mol   barrier 98.5 ± 0.7 kcal/mol


# C=CC(=C)C(C)=C=O
  C=CC1=C(C)C(=O)C1   energy change -5.5 ± 0.3 kcal/mol   barrier 26.6 ± 0.3 kcal/mol  (ring closure (ring of 4))
  C=C1[C@H]2CC(=O)[C@@]12C   energy change 15.2 ± 0.3 kcal/mol   barrier 29.4 ± 0.3 kcal/mol
  CC(=C=O)C1=CCC1   energy change 6.7 ± 0.3 kcal/mol   barrier 42.8 ± 0.4 kcal/mol  (ring closure (ring of 4))
  C=C1C(=O)CC=C1C   energy change -26.7 ± 0.3 kcal/mol   barrier 61.4 ± 0.4 kcal/mol